Computed activation energies (electronic energies, gas phase; relative to separate molecules)

product, barrier (kJ/mol)

Reactions of CC1=COC1(CN)N=S
C/C(C=O)=C(/CN)N=S	73 ± 9  (ring opening)
CC1(C=O)SN=C1CN	108 ± 9  ([3,3] sigmatropic shift)
CC1=COC12CNSN2	161 ± 9
C=C=CO/C(CN)=N\S	186 ± 9
C=N.CC1=C(N=S)OC1	202 ± 9

Reactions of CC[C@H]1NCCN(C)[C@]1(N)O
CCC(NCCNC)C(N)=O	157 ± 3

Reactions of C=C/C=C/OC.N=Cc1ccc(F)cc1
CO/C=C/[C@H]1C[C@H]2C=C(F)[C@@H]1C=C2C=N	152 ± 4  ([4+2] cycloaddition)